Computed barriers and reaction energies (electronic energies, gas phase; products apart; from a machine-learned potential, ±0.5 kcal/mol)

C=NC/C([NH2:1])=[N:2]\C>>C=NCC(=[NH:1])[NH:2]C
broken N1-H3; formed N2-H3
activation energy 45.7 kcal/mol   reaction energy -3.0 kcal/mol

C/N=[C:3](\[CH2:2]N=[CH2:1])[NH2:4]>>CN=[C:3]=[NH:4].N([CH3:1])=[CH2:2]
broken C2-C3, N4-H5; formed C1-H5
activation energy 66.9 kcal/mol   reaction energy 22.4 kcal/mol